Calculated reaction energies (electronic energies, gas phase; products apart; closed-shell steps only; machine-learned potential, ±0.6 kcal/mol)

# CS/C(CCF)=C(\C)N
→ C=C/C(SC)=C(/C)N.F: ΔE = +11 kcal/mol  (loss of hydrogen fluoride)
→ C=C(SC)C(C)=N.CF: ΔE = +24 kcal/mol  (loss of fluoromethane)
→ CC(N)=C=CCF.CS: ΔE = +41 kcal/mol  (loss of methanethiol)